Calculated reactions (gas phase, electronic energies; ±3 kJ/mol)

{
 "reactant": "CCC(=O)OC(=S)CN",
 "reactions_kj_mol": [
  {
   "product": "CCC(=O)NCC(O)=S",
   "barrier": 82
  },
  {
   "product": "CCC1(O)NCC(=S)O1",
   "barrier": 140
  },
  {
   "product": "CCC(=O)O/C(S)=C/N",
   "barrier": 159
  },
  {
   "product": "CC=C=O.NCC(=O)S",
   "barrier": 159
  },
  {
   "product": "CCC(=O)O/C(S)=C\\N",
   "barrier": 242,
   "type": "[1,3] hydrogen shift"
  }
 ]
}